[3,3] sigmatropic shift, calculated (gas phase, no zero-point energy; from a machine-learned potential)

(barrier, reaction energy; kcal/mol)
C=CC(C=C)O/C=C/N>>C=C/C=C/CC(N)C=O  21.9 ± 0.6  -24.1 ± 0.6
C=CC(N)O/C=C/C=O>>N/C=C/CC(C=O)C=O  24.1 ± 0.6  -8.3 ± 0.6
C=CC(N)O/C=C/C(F)F>>N/C=C/CC(C=O)C(F)F  24.4 ± 0.7  -13.9 ± 0.7
C=CC([SiH3])O/C=C/O>>O=CC(O)C/C=C/[SiH3]  27.0 ± 0.6  -26.6 ± 0.6
C#CC(C=C)O/C=C\C(=O)O>>C=CC=C=CC(C=O)C(=O)O  27.7 ± 0.5  -21.9 ± 0.5
C#CC(C=C)O/C=C/c1ccco1>>C#C/C=C/CC(C=O)c1ccco1  28.5 ± 0.5  -20.9 ± 0.5
C=CC(O/C=C/c1cccs1)C(C)=O>>CC(=O)/C=C/CC(C=O)c1cccs1  29.8 ± 1.0  -16.2 ± 1.0
C=CC(O/C=C\F)OC(C)=O>>CC(=O)O/C=C/CC(F)C=O  30.0 ± 0.8  -17.4 ± 0.8
C=CCO/C=C/CC(=O)O>>C=CCC(C=O)CC(=O)O  30.1 ± 0.4  -18.1 ± 0.4
C=CC(O/C=C/CF)C(F)(F)F>>O=CC(CF)C/C=C/C(F)(F)F  30.9 ± 0.8  -20.0 ± 0.8
C=CC(S)O/C=C\Cl>>O=CC(Cl)C/C=C/S  31.5 ± 0.6  -19.0 ± 0.6
C=CC(O/C=C/C(F)F)c1ccc(C(F)(F)F)cc1>>O=CC(C/C=C/c1ccc(C(F)(F)F)cc1)C(F)F  31.6 ± 1.3  -19.1 ± 1.3
C#CCC(C=C)O/C=C/SC>>C#CC/C=C\CC(C=O)SC  31.6 ± 0.8  -16.1 ± 0.8
C=C[C@@H](O/C=C/[C@@H]1CO1)C(F)(F)F>>O=C[C@@H](C/C=C/C(F)(F)F)[C@@H]1CO1  34.9 ± 0.9  -19.0 ± 0.9
C=CC(C)O/C=C/P(C)C>>C/C=C\CC(C=O)P(C)C  35.3 ± 0.7  -13.7 ± 0.7